Substituent effects on [R]CC(=O)O with hydroxylamine, computed (electronic energies, gas phase; relative to separate molecules; closed-shell steps only; lowest routes found; machine-learned potential, ±0.6 kcal/mol)

R = oxiranyl: NO.O=C(O)CC1CO1 → NOC(=O)CC1CO1.O

barrier, kcal/mol
NO.O=CCC(=O)O → NOC(=O)CC=O.O: 40.3
CC(C)CC(=O)O.NO → CC(C)CC(=O)ON.O: 40.7
NO.O=C(O)CCC(=O)O → NOC(=O)CCC(=O)O.O: 40.7
NO.O=C(O)CB(O)O → NOC(=O)CB(O)O.O: 42.3
NO.O=C(O)CC(F)F → NOC(=O)CC(F)F.O: 42.3
NO.O=C(O)Cc1cccs1 → NOC(=O)Cc1cccs1.O: 43.7
NO.O=C(O)CC1CO1 → NOC(=O)CC1CO1.O: 45.4
COC(=O)CC(=O)O.NO → COC(=O)CC(=O)ON.O: 45.7
NO.O=C(O)CF → NOC(=O)CF.O: 46.4
NCCC(=O)O.NO → NCCC(=O)ON.O: 47.2